Loss of hydrogen bromide, calculated (gas phase, electronic energies; reactants and products apart; closed-shell steps only; ±0.5 kcal/mol)

reaction energy in kcal/mol
NC(S)(Br)/C(F)=C(\O)CS | Br.NC(=S)/C(F)=C(\O)CS | -1
OCBr.S | Br.C=O.S | +16
S[C@@]1(Br)C[C@H]2O[C@H]2O1 | Br.S=C1C[C@H]2O[C@H]2O1 | +4
CC(O)(Br)B(O)S | Br.CC(=O)B(O)S | +12
C=C(Br)N=C=NSN1CC1 | Br.C#CN=C=NSN1CC1 | +39
CC(C)(Br)C(O)ON | Br.C=C(C)C(O)ON | +24
BrCCc1ccccc1 | Br.C=Cc1ccccc1 | +20
CC(CBr)C(O)=C=CO | Br.C=C(C)C(O)=C=CO | +18
CC(=O)CCBr | Br.C=CC(C)=O | +20
BrCC1CCC1 | Br.C=C1CCC1 | +23
C[C@@H]1C[C@@]1(Br)[C@@H](C)Cl | Br.C[C@@H]1C=C1[C@@H](C)Cl | +44
CP(C)CBr | Br.CP1CC1 | +24
CCCBr | Br.C1CC1 | +29
COCBr | Br.C1CO1 | +25